Computed reactant, transition state and product (gas phase, electronic energies; from a machine-learned potential, ±0.017 eV)

COC(=O)[C@H](O)C[C@@H]1CO1 → CO[C@@]1(O)O[C@@H]1C[C@@H]1CO1

Reactant (Å):
C -0.35 -0.14 -0.88
C -0.70 0.26 0.56
O -1.27 0.42 -1.78
C 1.04 0.31 -1.24
O 1.26 1.17 -2.06
O 1.99 -0.33 -0.55
C 3.33 0.09 -0.85
C -2.06 -0.25 0.92
C -2.36 -0.70 2.28
O -2.11 -1.65 1.24
H -0.38 -1.23 -0.95
H -0.68 1.35 0.62
H 0.04 -0.15 1.24
H -0.77 1.05 -2.31
H 3.53 -0.03 -1.91
H 3.47 1.13 -0.57
H 3.97 -0.56 -0.26
H -2.87 0.09 0.30
H -3.38 -0.68 2.64
H -1.58 -0.65 3.04

Transition state (Å), 2.40 eV above it:
C -0.15 -0.37 -0.40
C -0.74 0.28 0.85
O -0.73 0.03 -1.59
C 1.16 0.14 -0.85
O 1.27 1.39 -1.23
O 2.18 -0.63 -1.00
C 3.27 -0.15 -1.82
C -2.15 -0.20 1.01
C -2.76 -0.36 2.33
O -2.29 -1.50 1.61
H -0.09 -1.46 -0.26
H -0.74 1.36 0.73
H -0.17 0.01 1.75
H 0.31 1.55 -1.45
H 2.89 0.10 -2.80
H 3.73 0.72 -1.36
H 3.96 -0.98 -1.87
H -2.80 -0.04 0.16
H -3.84 -0.30 2.44
H -2.18 -0.11 3.21

Product (Å), at +1.47 eV:
C 0.19 -0.48 0.07
C -0.66 0.23 1.08
O 0.01 -0.07 -1.33
C 1.24 0.17 -0.69
O 1.57 1.50 -0.56
O 2.31 -0.58 -1.07
C 2.83 -0.20 -2.34
C -2.09 -0.22 0.98
C -2.93 -0.34 2.17
O -2.36 -1.50 1.56
H 0.26 -1.56 0.18
H -0.60 1.31 0.92
H -0.28 0.02 2.08
H 0.80 2.01 -0.84
H 2.04 -0.23 -3.09
H 3.28 0.79 -2.30
H 3.59 -0.94 -2.59
H -2.57 -0.07 0.02
H -4.00 -0.25 2.08
H -2.51 -0.08 3.13

Bond lengths, start to saddle to product (Å; atoms in order): O3–H14 0.97, 1.84, 2.28; O3–C4 2.38, 2.03, 1.41; O5–H14 2.05, 1.00, 0.96